Sc1ccco1 with 10 partners: lowest computed barriers found (gas phase, no zero-point energy; relative to separate molecules; ±0.6 kcal/mol)

barrier and reaction energy in kcal/mol
borane → BC1C=C(S)OC1   1   -13
dimethylborane → CB(C)C1CC=C(S)O1   12   -16
1-methoxybutadiene → CO/C=C/[C@H]1C[C@H]2C=C[C@]1(S)O2   25   -9
hydrogen bromide → SC1(Br)C=CCO1   18   -1
2-methoxybutadiene → C=C(OC)[C@H]1C[C@H]2C=C[C@]1(S)O2   22   -11
hydrogen chloride → SC1(Cl)C=CCO1   25   1
cyclopentadiene → S=C1OC=C[C@H]1[C@@H]1C=CCC1   18   -17
formonitrile oxide → SC1=C[C@H]2ON=C[C@H]2O1   17   -30
silane → [SiH3]C1(S)C=CCO1   37   -9
aniline → N[C@]1([C@@H]2C=COC2=S)C=CC=CC1   32   17